Computed reactant, transition state and product (gas phase, electronic energies; ±0.6 kcal/mol)

CSC(=O)C(N)=O → CSC(=O)C(=N)O ([1,3] hydrogen shift)

Reactant (Å):
C 1.11 1.60 -1.48
S 1.24 0.95 0.19
C -0.09 -0.17 0.09
O -0.79 -0.35 -0.88
C -0.30 -0.95 1.39
N -1.32 -1.82 1.32
O 0.42 -0.76 2.36
H 1.90 2.34 -1.59
H 1.25 0.80 -2.20
H 0.14 2.07 -1.63
H -1.55 -2.39 2.11
H -1.83 -1.89 0.46

Transition state (Å), 51 kcal/mol above it:
C 1.16 1.63 -1.44
S 1.17 0.89 0.20
C -0.18 -0.20 -0.04
O -0.83 -0.31 -1.05
C -0.49 -1.03 1.18
N -1.43 -1.91 1.29
O 0.16 -0.95 2.28
H 1.97 2.35 -1.46
H 1.32 0.86 -2.20
H 0.21 2.12 -1.62
H -0.79 -1.87 2.46
H -2.08 -2.15 0.55

Product (Å), at 14 kcal/mol:
C 1.09 1.56 -1.44
S 1.09 0.82 0.20
C -0.26 -0.27 -0.04
O -0.89 -0.36 -1.06
C -0.62 -1.13 1.16
N -1.56 -1.97 1.17
O 0.17 -0.91 2.22
H 1.91 2.28 -1.45
H 1.25 0.80 -2.19
H 0.14 2.06 -1.61
H -0.13 -1.50 2.92
H -2.01 -1.97 0.26

Changing bonds at start, saddle and product (Å; atoms numbered as listed): N6–H11 1.00, 1.33, 2.31; O7–H11 2.56, 1.33, 0.96


C/C=C(N)\C(O)=C/O → CC/C(N)=C(/O)C=O ([1,5] hydrogen shift)

Reactant (Å):
C 0.10 1.67 1.15
C -0.84 0.52 0.95
C -0.79 -0.40 -0.03
N -1.76 -1.40 -0.19
C 0.32 -0.50 -0.99
O -0.11 -0.63 -2.30
C 1.61 -0.58 -0.64
O 2.09 -0.56 0.63
H 0.79 1.77 0.32
H 0.68 1.58 2.06
H -0.47 2.60 1.23
H -1.68 0.46 1.64
H -1.83 -1.71 -1.15
H -2.66 -1.14 0.17
H 0.63 -0.92 -2.84
H 2.40 -0.68 -1.38
H 1.34 -0.56 1.23

Transition state (Å), 18 kcal/mol above it:
C 0.13 1.62 1.27
C -0.42 0.20 1.13
C -0.71 -0.30 -0.16
N -1.91 -0.84 -0.47
C 0.33 -0.44 -1.11
O -0.06 -0.80 -2.39
C 1.60 -0.66 -0.63
O 1.96 -0.46 0.60
H 0.83 1.84 0.46
H 0.67 1.74 2.21
H -0.67 2.36 1.24
H -1.17 -0.05 1.88
H -2.00 -1.39 -1.31
H -2.67 -0.80 0.18
H 0.72 -1.05 -2.89
H 2.34 -1.12 -1.29
H 0.89 -0.36 1.14

Product (Å), at -14 kcal/mol:
C -0.03 1.55 1.36
C -0.28 0.05 1.26
C -0.56 -0.38 -0.14
N -1.87 -0.36 -0.54
C 0.40 -0.70 -1.05
O -0.05 -1.07 -2.31
C 1.82 -0.71 -0.81
O 2.41 -0.35 0.20
H 0.88 1.81 0.81
H 0.11 1.85 2.40
H -0.86 2.12 0.95
H -1.14 -0.22 1.88
H -2.09 -0.78 -1.43
H -2.57 -0.43 0.17
H 0.70 -1.30 -2.85
H 2.40 -1.09 -1.68
H 0.59 -0.49 1.64

Bond lengths, start to saddle to product (Å; atoms in order): O8–H17 0.96, 1.21, 2.32; C2–H17 2.44, 1.42, 1.09


C=C=C(C)N(CC)OCO → C=C/C(C)=N\CC.O=CO (loss of formic acid)

Reactant (Å):
C -2.48 -0.97 1.51
C -1.67 -0.77 0.50
C -0.86 -0.67 -0.53
C -1.31 -0.82 -1.95
N 0.55 -0.51 -0.35
C 1.03 -0.60 1.02
C 2.55 -0.56 1.06
O 1.02 0.70 -0.96
C 0.38 1.88 -0.50
O -0.67 2.28 -1.34
H -3.04 -0.16 1.95
H -2.60 -1.96 1.95
H -1.00 0.04 -2.53
H -0.85 -1.71 -2.38
H -2.39 -0.91 -1.99
H 0.66 -1.55 1.40
H 0.61 0.18 1.67
H 2.93 0.39 0.71
H 2.89 -0.71 2.09
H 2.96 -1.35 0.44
H 1.16 2.63 -0.47
H -0.06 1.73 0.48
H -0.29 2.53 -2.18

Transition state (Å), 24 kcal/mol above it:
C -2.25 -0.37 1.58
C -1.46 -0.38 0.53
C -0.71 -0.80 -0.53
C -1.33 -0.95 -1.89
N 0.62 -0.81 -0.46
C 1.22 -0.84 0.87
C 2.73 -0.74 0.77
O 0.97 1.16 -0.74
C -0.03 1.87 -0.30
O -0.90 2.39 -1.28
H -2.57 0.56 2.04
H -2.60 -1.30 2.00
H -1.01 -0.13 -2.53
H -0.99 -1.88 -2.34
H -2.42 -0.95 -1.83
H 0.94 -1.79 1.32
H 0.82 -0.05 1.51
H 3.01 0.21 0.32
H 3.18 -0.81 1.76
H 3.12 -1.54 0.15
H 0.28 2.66 0.40
H -0.74 1.19 0.35
H -0.39 2.41 -2.09

Product (Å), at -64 kcal/mol:
C -1.78 -0.10 1.82
C -1.69 0.16 0.51
C -0.96 -0.63 -0.50
C -1.66 -0.75 -1.82
N 0.19 -1.19 -0.38
C 0.97 -1.11 0.84
C 2.45 -1.18 0.50
O 2.00 2.11 -0.48
C 0.83 2.34 -0.38
O -0.05 2.30 -1.39
H -2.39 0.52 2.47
H -1.28 -0.94 2.27
H -1.88 0.25 -2.22
H -1.04 -1.30 -2.52
H -2.62 -1.26 -1.71
H 0.70 -1.96 1.47
H 0.75 -0.20 1.41
H 2.73 -0.35 -0.14
H 3.05 -1.12 1.41
H 2.67 -2.11 -0.01
H 0.33 2.62 0.55
H -2.26 1.00 0.11
H 0.44 2.02 -2.18

Bond lengths, start to saddle to product (Å; atoms in order): N5–O8 1.44, 2.03, 3.77; C9–H22 1.09, 1.18, 3.41; C2–H22 2.98, 1.74, 1.08